[R]c1cccnc1: computed barriers against R (gas phase, no zero-point energy; closed-shell steps only; lowest routes found; ±0.02 eV)

R = silyl: [SiH3]c1cccnc1 → [SiH3]C1C=C=CN=C1

| R | barrier (eV) | reaction energy (eV) |
|---|---|---|
| hydroxymethyl | 4.98 | +3.30 |
| methyl | 4.87 | +3.37 |
| tert-butyl | 4.87 | +3.31 |
| chloromethyl | 4.98 | +3.34 |
| bromo | 5.01 | +3.31 |
| silyl | 4.92 | +3.20 |